Calculated reactions, lowest barriers found (electronic energies, gas phase; relative to separate molecules; ±1.3 kcal/mol)

Reactions of CN=[N+]=[N-].O=C1C=C(c2ccc(Cl)cc2)C(=O)N1

| product | barrier (kcal/mol) | reaction energy (kcal/mol) |
|---|---|---|
| CN1N=N[C@]2(c3ccc(Cl)cc3)C(=O)NC(=O)[C@H]12 | 16.8 | -21.4 |